Computed reactant, transition state and product (gas phase, electronic energies; machine-learned potential, ±0.6 kcal/mol)

O=C(O)OCB(O)O → O=C=O.OCB(O)O (loss of carbon dioxide)

13
reactant, positions in Å
C -0.485 -0.813 -0.469
O 0.035 0.200 -1.358
C 0.011 1.423 -0.816
O -0.411 1.689 0.272
O 0.519 2.329 -1.654
B 0.225 -0.781 0.953
O -0.425 -1.069 2.116
O 1.564 -0.574 0.976
H -1.565 -0.685 -0.396
H -0.288 -1.751 -0.985
H 0.815 1.870 -2.447
H -1.377 -1.101 2.030
H 1.909 -0.544 1.871

13
transition state, 43 kcal/mol above the reactant
C -0.606 -0.609 -0.282
O -0.211 0.323 -1.302
C -0.517 1.841 -1.020
O -1.580 2.183 -0.640
O 0.639 2.253 -1.302
B 0.520 -0.828 0.809
O 0.351 -1.616 1.905
O 1.701 -0.198 0.610
H -1.530 -0.219 0.154
H -0.862 -1.543 -0.783
H 0.803 0.969 -1.351
H -0.519 -2.007 1.989
H 2.339 -0.358 1.309

13
product, -4 kcal/mol relative to the reactant
C -0.461 -0.621 -0.328
O 0.108 0.268 -1.288
C -0.763 2.826 -0.998
O -1.633 2.449 -0.327
O 0.091 3.250 -1.658
B 0.551 -1.065 0.795
O 0.208 -1.795 1.894
O 1.852 -0.703 0.633
H -1.326 -0.118 0.113
H -0.854 -1.508 -0.838
H 1.063 0.224 -1.196
H -0.724 -2.001 1.951
H 2.417 -1.013 1.342

Changing bonds at start, saddle and product (Å; atoms numbered as listed): O2-C3 1.34, 1.57, 2.72; O5-H11 0.96, 1.30, 3.21; O2-H11 2.14, 1.20, 0.96


CSC=O.[Br-] → CS.[Br-].[C-]#[O+] (loss of carbon monoxide)

9
reactant, positions in Å
C 0.740 0.266 0.856
O 1.698 -0.218 0.298
S -0.891 0.270 0.167
C -0.492 -0.579 -1.372
H 0.737 0.761 1.839
H 0.311 -0.059 -1.886
H -0.180 -1.601 -1.174
H -1.392 -0.577 -1.982
Br -0.674 1.989 3.520

9
transition state, 39 kcal/mol above the reactant
C 1.147 0.050 1.097
O 1.812 -0.541 0.368
S -1.136 0.401 -0.070
C -0.454 -0.476 -1.508
H -0.008 1.054 2.354
H 0.311 0.118 -2.013
H 0.009 -1.420 -1.212
H -1.241 -0.699 -2.230
Br -0.583 1.767 3.480

9
product, 4 kcal/mol relative to the reactant
C 2.709 -0.194 1.807
O 2.528 -0.454 0.721
S -2.180 0.329 -0.713
C -0.519 -0.316 -1.030
H -1.840 0.855 0.492
H 0.209 0.489 -0.965
H -0.261 -1.077 -0.301
H -0.515 -0.743 -2.032
Br -0.273 1.362 2.287

Changing bonds at start, saddle and product (Å; atoms numbered as listed): C1-S3 1.77, 2.59, 5.52; C1-H5 1.10, 1.98, 4.85; S3-H5 2.38, 2.75, 1.36


CN/C=C1/C=CCO1 → C=C/C=C([O-])/C=[NH+]/C (ring opening)

17
reactant, positions in Å
C 0.177 0.074 3.106
N 0.710 -0.035 1.760
C -0.122 -0.626 0.814
C -0.146 -0.270 -0.480
C -0.871 -0.828 -1.595
C -0.564 -0.135 -2.699
C 0.418 0.938 -2.341
O 0.630 0.782 -0.932
H -0.058 -0.923 3.477
H -0.729 0.685 3.169
H 0.934 0.502 3.758
H 1.107 0.827 1.417
H -0.726 -1.457 1.148
H -1.545 -1.665 -1.516
H -0.941 -0.296 -3.696
H 0.038 1.946 -2.531
H 1.376 0.830 -2.856

17
transition state, 38 kcal/mol above the reactant
C -0.035 -0.004 3.183
N 0.474 0.063 1.833
C -0.102 -0.613 0.819
C 0.150 -0.238 -0.495
C -0.574 -0.818 -1.569
C -0.534 -0.037 -2.702
C 0.467 0.959 -2.752
O 0.935 0.772 -0.746
H -0.277 -1.039 3.420
H -0.933 0.601 3.323
H 0.729 0.335 3.879
H 0.959 0.898 1.527
H -0.666 -1.504 1.057
H -1.270 -1.630 -1.408
H -1.370 -0.019 -3.389
H 0.223 1.915 -3.209
H 1.512 0.709 -2.764

17
product, 12 kcal/mol relative to the reactant
C 0.224 -0.451 3.299
N 0.328 -0.003 1.931
C -0.288 -0.486 0.892
C 0.028 0.175 -0.359
C -0.635 -0.369 -1.462
C -0.496 0.083 -2.815
C 0.288 1.110 -3.209
O 0.851 1.136 -0.290
H -0.476 -1.279 3.353
H -0.129 0.360 3.932
H 1.197 -0.781 3.659
H 0.932 0.778 1.636
H -0.971 -1.317 0.999
H -1.297 -1.202 -1.264
H -1.070 -0.452 -3.563
H 0.335 1.385 -4.252
H 0.869 1.663 -2.486

Bond lengths, start to saddle to product (Å; atoms in order): C7-O8 1.43, 2.07, 2.97